Calculated barriers (electronic energies, gas phase; relative to separate molecules; closed-shell steps only)

Reactant: O=C(F)N1CN1.OC1=C2CC12O
Product: O=C(F)N1CN1.O=C1[C@H]2C[C@@]12O
Barrier: 18.0 ± 0.8 kcal/mol

Reactant: CC/C=C(/CCC)COC
Product: C=C(CCC)CCC.C=O
Barrier: 48.7 ± 0.4 kcal/mol

Reactant: CC/C=C(/CCC)COC
Product: C.C=C/C(=C/CC)COC
Barrier: 96.4 ± 2.0 kcal/mol

Reactant: CC(O)(S)CO.FC1=NCC=C1
Product: C[C@](O)(S)[C@@H](O)[C@H]1C=C(F)NC1
Barrier: 63.9 ± 0.9 kcal/mol

Reactant: C=NC1=NC[C@H](O)[C@@]1(N)[SiH3]
Product: CN=C=NCC(O)C(=N)[SiH3]
Barrier: 50.6 ± 0.7 kcal/mol

Reactant: C=NC1=NC[C@H](O)[C@@]1(N)[SiH3]
Product: CN=C=NCC(O)C(N)=[SiH2]
Barrier: 60.8 ± 0.7 kcal/mol

Reactant: C=NC1=NC[C@H](O)[C@@]1(N)[SiH3]
Product: O[C@H]1CN=C2NCN[C@]21[SiH3]
Barrier: 68.4 ± 0.7 kcal/mol

Reactant: C=NC1=NC[C@H](O)[C@@]1(N)[SiH3]
Product: C=NC1=NC=CC1(N)[SiH3].O
Barrier: 71.2 ± 0.7 kcal/mol

Reactant: C=NC1=NC[C@H](O)[C@@]1(N)[SiH3]
Product: C=N/C(=N/C)C(N)([SiH3])C=O
Barrier: 88.7 ± 0.7 kcal/mol

Reactant: C=NC1=NC[C@H](O)[C@@]1(N)[SiH3]
Product: C=N/C(=N/CCO)C(=N)[SiH3]
Barrier: 111.3 ± 0.7 kcal/mol

Reactant: C=C(C)C(S)C(C)(F)F
Product: CC(F)(F)C1SC1(C)C
Barrier: 51.2 ± 0.6 kcal/mol

Reactant: C=C(C)C(S)C(C)(F)F
Product: C[C@H]1CS[C@H]1C(C)(F)F
Barrier: 62.2 ± 2.1 kcal/mol

Reactant: C=C(C)C(S)C(C)(F)F
Product: C=C(C)C(S)C(=C)F.F
Barrier: 64.6 ± 0.6 kcal/mol

Reactant: C=C(C)C(S)C(C)(F)F
Product: C=C(F)F.CC(C)=CS
Barrier: 69.3 ± 0.6 kcal/mol

Reactant: C=C(C)C(S)C(C)(F)F
Product: CC1(C)CC(F)(F)C1S
Barrier: 100.0 ± 0.6 kcal/mol

Reactant: C=C(C)C(S)C(C)(F)F
Product: C[C@H]1CCC(F)(F)[C@H]1S
Barrier: 107.8 ± 0.6 kcal/mol

Reactant: C#CC#CNC.O/C=C/C1CC1
Product: CNC1=C=C=C[C@H](O)[C@H]1C1CC1
Barrier: 35.1 ± 0.8 kcal/mol